Substituent effects on [R]C(=C)C with dimethylborane (addition), calculated (gas phase, electronic energies; relative to separate molecules; lowest routes found; machine-learned potential, ±0.6 kcal/mol)

R = ethynyl: C#CC(=C)C.CBC → C#CC(C)(C)B(C)C

barrier, kcal/mol
C=CC.CBC → CB(C)C(C)C: 2.9
C=C(C)[SiH3].CBC → CB(C)C(C)(C)[SiH3]: 3.4
C=C(C)CF.CBC → CB(C)C(C)(C)CF: 4.3
C#CCC(=C)C.CBC → C#CCC(C)(C)B(C)C: 5.2
C#CC(=C)C.CBC → C#CC(C)(C)B(C)C: 6.1